Isomers, calculated energies in kcal/mol (gas phase, no zero-point energy; best shapes found; machine-learned potential, ±0.4 kcal/mol)

| isomer | energy |
|---|---|
| C/C=C(/C=O)C(C)(C)C | 0.0 |
| CCC(=C=O)CC(C)C | 0.8 |
| CC/C(C=C(C)C)=C/O | 2.1 |
| CCC1(C=O)CC1(C)C | 3.6 |
| CC(C)CC1(C=O)CC1 | 4.2 |